Computed reactions and barriers (gas phase, no zero-point energy; relative to separate molecules; products apart, ions in contact)

reactant: O=[C:4]([O:3][Cl:2])[N+:5]#[C-:6].O=[N:1][C@@H]1O[C@H]1Cl
product: O=[C:4]=[O:3].O=[N+:1]([C@@H]1O[C@H]1Cl)[C:6]#[N:5].[Cl-:2]
bonds: broken Cl2-O3, C4-N5; formed N1-C6
reaction energy: -1.57 ± 0.09 eV
barrier: 2.20 ± 0.09 eV

reactant: O=[N:1][C@@H:2]1O[C@H:3]1Cl.[C-]#[N+]C(=O)[O:5][Cl:4]
product: [C-]#[N+]C(=O)[O:5]/[N+:1]([O-])=[CH:2]\O[CH:3](Cl)[Cl:4]
bonds: broken C2-C3, Cl4-O5; formed N1-O5, C3-Cl4
reaction energy: -1.45 ± 0.04 eV
barrier: 2.43 ± 0.09 eV

reactant: O=C([N+]#[C-:3])OCl.O=N[C@@H]1[O:1][C@H:2]1Cl
product: O=NC([OH:1])[C:2](Cl)=[C:3]=NC(=O)OCl
bonds: broken O1-C2, C2-H4; formed O1-H4, C2-C3
reaction energy: -1.48 ± 0.04 eV
barrier: 2.68 ± 0.04 eV


reactant: CCC(C)[CH2:4][NH:3][CH2:2]C=[CH2:1]
product: C([CH3:1])=[CH2:2].CCC(C)[CH:4]=[NH:3]
bonds: broken C2-N3, C4-H5; formed C1-H5
reaction energy: 0.42 ± 0.03 eV
barrier: 2.03 ± 0.03 eV